Computed reactions, easiest found (gas phase, no zero-point energy; reactants and products apart; closed-shell steps only)

**CO/C(=C/Cl)CC[SiH2]C**
1. CO[SiH](C)CC/C=C\Cl; ΔE -35.1 ± 0.6 kcal/mol, activation energy 62.6 ± 0.7 kcal/mol
2. CO[C@@H]1CC[Si@H](C)[C@@H]1Cl; ΔE -19.6 ± 0.6 kcal/mol, activation energy 62.8 ± 0.6 kcal/mol
3. C.C[SiH]1CC/C(=C\Cl)O1; ΔE -37.7 ± 0.6 kcal/mol, activation energy 74.9 ± 0.6 kcal/mol
4. CO[C@@]1(CCl)C[C@@H]1[SiH2]C; ΔE 8.6 ± 0.6 kcal/mol, activation energy 90.7 ± 2.1 kcal/mol

**C=C(C)C(/C=C/[CH2+])CO**
1. C=C(C)C(C=[OH+])/C=C/C; ΔE -8.2 ± 0.4 kcal/mol, activation energy 64.9 ± 0.4 kcal/mol

**C/C=C(/OC)OC(=O)Cl**
1. C=CC(=O)OC.O=CCl; ΔE 1.4 ± 0.6 kcal/mol, activation energy 51.7 ± 0.6 kcal/mol
2. CC=C=O.COC(=O)Cl; ΔE 7.6 ± 0.6 kcal/mol, activation energy 79.3 ± 0.6 kcal/mol
3. C/C=C1/OCC(O)(Cl)O1; ΔE -1.7 ± 0.6 kcal/mol, activation energy 88.3 ± 0.7 kcal/mol

**CC1(N2[S+]3OC23[O-])OO1.ClC1C[SiH2]C1**
1. CC1(N2SCC(Cl)C[SiH2]OC2=O)OO1; ΔE -82.7 ± 1.0 kcal/mol, activation energy 11.6 ± 1.0 kcal/mol
2. CC1(N2SO[C@@]23C[C@H](Cl)C[SiH2]O3)OO1; ΔE -36.8 ± 1.0 kcal/mol, activation energy 37.2 ± 1.0 kcal/mol

**C/C=N\SCCCC**
1. C=CN=S.CCCC; ΔE 39.6 ± 2.1 kcal/mol, activation energy 77.4 ± 0.6 kcal/mol
2. C[C]NSCCCC; ΔE 40.2 ± 0.6 kcal/mol, activation energy 78.6 ± 0.6 kcal/mol

**CC1=CN[C@@H]2C[C@]12[C@@H](C)N**
1. C=C/C(=C(/C)C=N)C(C)N; ΔE 4.7 ± 0.7 kcal/mol, activation energy 50.8 ± 0.7 kcal/mol
2. CC1=C(C(C)N)CC=NC1; ΔE -13.0 ± 0.7 kcal/mol, activation energy 63.4 ± 0.7 kcal/mol
3. CC1=CN=C[C@@]1(C)[C@@H](C)N; ΔE -14.4 ± 0.7 kcal/mol, activation energy 77.8 ± 0.7 kcal/mol